Computed barriers and reaction energies (electronic energies, gas phase; products apart)

C[C@@H](Br)C(=[C:1]=O)[C@H:2]1[CH2:3][S:4]1 → CC(Br)/C([CH:1]=O)=[CH:2]/[CH:3]=[S:4] (rearrangement): broken C2–S4, C3–H5; formed C1–H5; barrier 178 ± 3 kJ/mol, reaction energy -2 ± 3 kJ/mol

C[C@@H](Br)C(=C=O)[C@H:1]1[CH2:2][S:3]1 → CC(Br)C(=C=O)/[CH:1]=[CH:2]/[SH:3] (rearrangement): broken C1–S3, C2–H4; formed S3–H4; barrier 203 ± 9 kJ/mol, reaction energy 4 ± 3 kJ/mol

C[C@@H](Br)C(=C=O)[C@H:1]1[CH2:2][S:3]1 → CC(Br)C(=C=O)[CH2:1][CH:2]=[S:3] (rearrangement): broken C1–S3, C2–H4; formed C1–H4; barrier 212 ± 3 kJ/mol, reaction energy 16 ± 3 kJ/mol

C[C@@H](Br)C(=C=O)[C@H:1]1[CH2:2][S:3]1 → CC(Br)C(=C=O)[C:1](=[CH2:2])[SH:3] (rearrangement): broken C1–H4, C2–S3; formed S3–H4; barrier 252 ± 9 kJ/mol, reaction energy 7 ± 3 kJ/mol

Br[C@H:2]([CH3:1])[C:3](=C=[O:4])[C@H]1CS1 → Br[CH:2]=[CH2:1].C(#[C:3]C1CS1)[OH:4] (fragmentation): broken C1–H5, C2–C3; formed O4–H5; barrier 319 ± 3 kJ/mol, reaction energy 256 ± 3 kJ/mol